Calculated relative energies of isomers, kcal/mol (gas phase, electronic energies; best shapes found; machine-learned potential, ±0.5 kcal/mol)

isomer,energy
CC(=O)NCOCBr,0.0
C[C@]1(O)NCO[C@@H]1Br,8.5
C/C(O)=N\COCBr,13.4
C=C(O)NCOCBr,26.3

---

isomer,energy
CSC(=N)C(C)CO,0.0
CS/C(N)=C(\C)CO,9.6
CS[C@H](N)[C@@]1(C)CO1,21.4
C[SH+]/C([NH-])=C(\C)CO,70.3

---

isomer,energy
CC1(Br)COCO1,0.0
CC(=O)COCBr,2.5
C=C(O)COCBr,13.3
C/C(O)=C\OCBr,13.9
C[C@H]1O[C@H]1OCBr,22.1

---

isomer,energy
C[C@H]1[C@H](N)CO[C@H]1N,0.0
C[C@H](C=N)[C@H](N)CO,9.2
CCC(N)OCC=N,14.6
CO[C@@H](N)[C@@H](C)C=N,14.8

---

isomer,energy
CC1(C)C=NN=C1,0.0
CC1=CN=NC1C,0.1
C[C@]12CN=N[C@H]1C2,13.4
[C-]#[N+]/N=C\C(C)C,26.6
CC1(C)[C]NN=C1,26.8

---

isomer,energy
BrC1CCOC1,0.0
C/C=C/OCBr,14.4
C=CCOCBr,16.3